[1,3] shift of a group, calculated barrier and reaction energy (electronic energies, gas phase; closed-shell steps only)

(barrier, reaction energy; kcal/mol)
C[BH2-]O/C(COC)=[S+]\C → BOC(C)(COC)SC: 35.2 ± 0.7, -20.3 ± 0.6
F[C@]12C[C@H](C=N1)N2 → FC1=N[C@@H]2N[C@@H]2C1: 38.7 ± 0.5, -16.1 ± 0.5
CC(=O)N1NC1F → CC1=NC(F)NO1: 43.1 ± 2.1, -7.1 ± 0.5
C=C=C1C=CSN1 → C=C1SC=CC1=N: 47.3 ± 2.1, -36.4 ± 0.5
C=C=C(F)C(=O)C(=O)Cl → C=C(C(=O)Cl)C(F)=C=O: 47.6 ± 2.1, -11.4 ± 0.6
C=C(S)C1(S)CC1 → SC1=C(S)CCC1: 50.6 ± 2.1, -26.8 ± 0.5
CC=C=C(C)N(C)N(C)C → C/C=C(\C(C)=N\C)N(C)C: 54.1 ± 2.1, -37.0 ± 0.7
CC1(F)C=CCC1=N → CC1=CC(F)CC1=N: 56.0 ± 0.6, -5.7 ± 0.6
CC1=C(N=O)C(Br)O1 → CC1(Br)OC=C1N=O: 56.6 ± 2.1, 2.4 ± 0.6
C#CCSCCC → C=C=CSCCC: 59.1 ± 0.6, -3.0 ± 0.5
CN1[S+]2[BH2-]C2(C)SC1(F)Cl → CN1[S+](C2(C)[BH2-]S2)C1(F)Cl: 59.8 ± 2.1, 42.5 ± 0.8
C=COC#C[SiH2]SCC → C=CC(=C=O)[SiH2]SCC: 65.8 ± 0.6, -40.0 ± 0.6